[R]CCCC=O (loss of bromomethane): computed barriers against R (electronic energies, gas phase; products apart; closed-shell steps only; lowest routes found)

R = bromo: O=CCCCBr → C=CC=O.CBr

| R | barrier (kcal/mol) | reaction energy (kcal/mol) |
|---|---|---|
| methoxy | 88 ± 1 | 25 ± 1 |
| isopropyl | 94 ± 2 | 21 ± 1 |
| tert-butyl | 94 ± 2 | 21 ± 1 |
| difluoromethyl | 99 ± 2 | 21 ± 1 |
| bromo | 101 ± 1 | 24 ± 1 |